Easiest reactions found, calculated (electronic energies, gas phase; reactants and products apart; from a machine-learned potential)

From Cc1nc(=N)n(O)[nH]1.OC#COC=S

| product | reaction energy (kJ/mol) | barrier (kJ/mol) |
|---|---|---|
| Cc1nc(N)n([O-])[nH+]1.O=C=COC=S | -171 ± 4 | -74 ± 4 |
| CC1(OC#COC=S)N=C([NH-])N(O)[NH2+]1 | 77 ± 4 | 119 ± 4 |
| Cc1nc(=N)n(OC(S)OC#CO)[nH]1 | -51 ± 4 | 141 ± 4 |
| Cc1n/c(=N\C(O)[C]OC=S)n(O)[nH]1 | 3 ± 4 | 207 ± 9 |

From C=C(C)CC(C)(N)S

| product | reaction energy (kJ/mol) | barrier (kJ/mol) |
|---|---|---|
| C=C(C)CC(C)([NH3+])[S-] | 97 ± 2 | 138 ± 2 |
| C=C(C)C.CC(N)=S | 17 ± 2 | 156 ± 2 |
| CC1(C)CC(C)(N)S1 | -30 ± 2 | 206 ± 9 |
| C=C(C)CC(=C)S.N | 65 ± 2 | 314 ± 2 |
| C.C=C(C)CC(N)=S | 2 ± 2 | 317 ± 2 |